[1,4] hydrogen shift, calculated barrier and reaction energy (gas phase, electronic energies; closed-shell steps only)

barrier, reaction energy in kcal/mol
- C/C(=N/[OH2+])c1ccc(N)cc1 → C/C(=N/O)C1C=CC(=[NH2+])C=C1: 7.0 ± 0.8, -13.2 ± 0.8
- CO/C(CCCO)=N\[OH2+] → C[OH+]/C(CCCO)=N\O: 9.3 ± 0.6, +3.9 ± 0.6
- COP/C(C(=O)O)=C(\N)CF → CO[PH2]=C(C(=N)CF)C(=O)O: 30.3 ± 0.8, +12.4 ± 0.8
- [CH2+]/C(C)=C\COC → C=[O+]CCC(=C)C: 35.9 ± 0.3, -5.8 ± 0.3
- ONC1=C(Cl)OCC1 → [O-]/[NH+]=C1/CCOC1Cl: 41.2 ± 0.6, -3.1 ± 0.6
- C#COC1CN(C)C1 → C=[C-][O+]=C1CN(C)C1: 64.5 ± 0.6, +40.3 ± 0.6